CS(=O)/C=C/C#N with 12 partners: lowest computed barriers found (gas phase, no zero-point energy; relative to separate molecules; closed-shell steps only)

- hydrogen cyanide → CS[C@H]1[C@H](C#N)N1C=O (barrier 45.8 ± 0.6 kcal/mol, reaction energy -19.0 ± 0.6 kcal/mol)
- nitrone → [CH2-][S+](/C=C/C#N)OCN(C)O (barrier 28.6 ± 0.8 kcal/mol, reaction energy 16.0 ± 0.8 kcal/mol)
- hydrogen bromide → C[S+](O)[CH-]C(Br)C#N (barrier 8.5 ± 0.6 kcal/mol, reaction energy 8.3 ± 0.6 kcal/mol)
- trimethylphosphine → CP(C)CC(C#N)[CH-][S+](C)O (barrier 64.7 ± 0.8 kcal/mol, reaction energy 3.5 ± 0.8 kcal/mol)
- phosphine → C[S+](O)[CH-]C(P)C#N (barrier 35.9 ± 0.6 kcal/mol, reaction energy 2.4 ± 0.6 kcal/mol)
- silane → C[S+]([CH-]CC#N)O[SiH3] (barrier 41.2 ± 0.8 kcal/mol, reaction energy -27.4 ± 0.6 kcal/mol)
- trimethylamine → CN(C)CC(C=C=N)S(C)=O (barrier 75.3 ± 2.1 kcal/mol, reaction energy -1.4 ± 0.8 kcal/mol)
- methanethiol → CSC(=N)/C=C/S(C)=O (barrier 50.1 ± 0.6 kcal/mol, reaction energy -12.6 ± 0.6 kcal/mol)
- 1,3-butadiene → CS(=O)C1CC=CCC1C#N (barrier 19.1 ± 0.8 kcal/mol, reaction energy -45.1 ± 0.8 kcal/mol)
- ethanol → CCOC(C#N)[CH-][S+](C)O (barrier 26.3 ± 0.7 kcal/mol, reaction energy 11.3 ± 0.7 kcal/mol)
- hydrazoic acid → CS(=O)C1NN=NC1C#N (barrier 20.4 ± 0.7 kcal/mol, reaction energy -20.2 ± 0.7 kcal/mol)
- hydroxylamine → C[S+](O)[CH-]C(C#N)NO (barrier 25.1 ± 0.6 kcal/mol, reaction energy 8.1 ± 0.6 kcal/mol)